Calculated reaction energies (gas phase, electronic energies; reactants and products apart)

Reactions of BC1(C)CCOC(=C)O1

| product | reaction energy (kcal/mol) |
|---|---|
| [BH3-]C1COC(=C)[O+]=C1C | 13.1 ± 0.6 |
| [BH3-]CC1=[O+]C(=C)OCC1 | 15.2 ± 0.6 |
| C=C1[BH2-][O+]=C(C)OCC1 | -30.5 ± 0.6 |
| BC(C)(C=C)OC(=C)O | 8.7 ± 0.6 |

Reactions of O[C@]1(F)[SiH2]N2C[C@H]21

| product | reaction energy (kcal/mol) |
|---|---|
| O[C]C1CN1[SiH2]F | -12.2 ± 0.5 |
| O/C(F)=C/CN=[SiH2] | 8.2 ± 0.5 |
| O/C(F)=C\CN=[SiH2] | 2.2 ± 0.5 |
| O=C(F)C1C[N+]1=[SiH-].[H][H] | 21.8 ± 0.5 |

Reactions of C1OCC2=C1S2.CC(N)CN=N

| product | reaction energy (kcal/mol) |
|---|---|
| CC(N)CN1NC2=C(COC2)S1 | -68.5 ± 0.9 |
| C[C@H](N)C/N=N\[C@@H]1COCC1=S | -78.1 ± 0.9 |

Reactions of C/C=C(\C)C(C)=C(C)C

| product | reaction energy (kcal/mol) |
|---|---|
| C=C(C)/C(C)=C(/C)CC | 1.5 ± 0.4 |
| CC1=C(C)C(C)(C)C1C | 1.2 ± 0.4 |

Reactions of C=C(C)OC1CCNC1

| product | reaction energy (kcal/mol) |
|---|---|
| C1=CCNC1.CC(C)=O | 5.9 ± 0.6 |
| C1=CNCC1.C=C(C)O | 12.5 ± 0.6 |
| C=NCC(C)OC(=C)C | 11.1 ± 0.6 |
| C[C@H]1CN2CC[C@@H](C2)O1 | -8.2 ± 0.6 |
| C=NCCCOC(=C)C | 11.7 ± 0.6 |

Reactions of C=CC1(S)OCC[SiH2]1

| product | reaction energy (kcal/mol) |
|---|---|
| C=CC(=S)[SiH2]CCO | 1.4 ± 0.6 |
| C/C=C(/S)[SiH2]CC=O | -9.6 ± 0.6 |
| C[C@H]1S[C@]12OCC[SiH2]2 | -4.3 ± 0.6 |
| C=CC1=[SiH]CCO1.S | 36.3 ± 0.6 |
| C=C=C(S)[SiH2]CCO | 14.2 ± 0.6 |
| C=C[SiH2]C(O)(S)C=C | 7.2 ± 0.6 |